Calculated reactions (gas phase, no zero-point energy; products apart; from a machine-learned potential, ±3 kJ/mol)

CCOC(=[O:1])[O:2][N:3]1C[PH:4][CH2:5]1 → CCOC([O:1][CH2:5][N:3]1C[PH:4]1)=[O:2] (rearrangement): broken O2-N3, P4-C5; formed O1-C5, N3-P4; Ea = 127 kJ/mol, energy change -120 kJ/mol

CCOC(=O)[O:1][N:2]1CP[CH2:3]1 → C1P[CH:3]=[N:2]1.CCOC(=O)[OH:1] (fragmentation): broken O1-N2, C3-H4; formed O1-H4; Ea = 225 kJ/mol, energy change -80 kJ/mol